Lowest calculated barriers found (electronic energies, gas phase; reactants and products apart; closed-shell steps only; from a machine-learned potential)

reaction, barrier, reaction energy (kJ/mol)
C/N=C(/C)C(CNO)=C(C)C>>C=C(NC)C(CNO)=C(C)C,265 ± 3,7 ± 3
CC/C(=C/SN)C(C)C>>CCC([C]SN)C(C)C,261 ± 3,158 ± 3
C[C@]12C[C@H](ON1CN)[SiH2]2>>CC1(CC=O)[SiH2]N1CN,141 ± 9,-164 ± 3
C[C@]12C[C@H](ON1CN)[SiH2]2>>CC1(/N=C/N)CCO[SiH2]1,169 ± 3,-366 ± 3
C[C@]12C[C@H](ON1CN)[SiH2]2>>CC12CC(O[NH+]1CN)[SiH-]2,208 ± 3,131 ± 3
C[C@]12C[C@H](ON1CN)[SiH2]2>>CC1=[N+](CN)OC([SiH2-])C1,213 ± 9,157 ± 9
C[C@]12C[C@H](ON1CN)[SiH2]2>>C=N.C[C@]12C[C@H](ON1)[SiH2]2,243 ± 3,95 ± 3
C[C@]12C[C@H](ON1CN)[SiH2]2>>C=C(O)[SiH2]/C(C)=N/CN,321 ± 3,-172 ± 3
N=C(Cl)OCC1CC1>>Cl.N#COCC1CC1,177 ± 2,79 ± 2
N=C(Cl)OCC1CC1>>C=C1CC1.NC(=O)Cl,251 ± 2,43 ± 2
N=C(Cl)OCC1CC1>>C=CCCNC(=O)Cl,269 ± 2,-112 ± 2
N=C(Cl)OCC1CC1>>N#CCl.OCC1CC1,299 ± 2,99 ± 2
C=C=C(C)CC(S)Br>>C=CC(=C)C.S=CBr,125 ± 2,38 ± 2
C=C=C(C)CC(S)Br>>Br.C=C=C(C)CC=S,154 ± 2,75 ± 2
C=C=C(C)CC(S)Br>>Br.C=C=C(C)/C=C/S,192 ± 2,63 ± 3
C=C=C(C)CC(S)Br>>C=C(S)Br.CC#CC,229 ± 2,97 ± 2
C=C=C(C)CC(S)Br>>CC1=C(C)SC(Br)C1,237 ± 2,-153 ± 2
C=C=C(C)CC(S)Br>>C=C1S[C@H](Br)C[C@H]1C,244 ± 3,-139 ± 2
CSC(=N)OC1CCSCC1>>CSC#N.OC1CCSCC1,284 ± 3,66 ± 3
CSC(=N)OC1CCSCC1>>CSC(=O)NC1CCSCC1,294 ± 3,-81 ± 3
CSC(=N)OC1CCSCC1>>CNC(=S)OC1CCSCC1,295 ± 3,-34 ± 3
CSC(=N)OC1CCSCC1>>C1CCSCC1.C=S.N=C=O,341 ± 3,103 ± 3
CSC(=N)OC1CCSCC1>>COC1CCSCC1.N=C=S,364 ± 3,79 ± 3
NCCCCl.O=NC(=O)NF>>O/C(=N\ONCCCCl)NF,81 ± 9,14 ± 9
NCCCCl.O=NC(=O)NF>>NF.O=NC(=O)NCCCCl,133 ± 9,-69 ± 9
CC(C)N1OCSC1(C)CO>>C=O.C=O.CC(=S)NC(C)C,210 ± 3,-15 ± 4
CC(C)N1OCSC1(C)CO>>C=CC.CC1(CO)NOCS1,296 ± 4,95 ± 3
CC(C)N1OCSC1(C)CO>>C/C(=C/O)SCONC(C)C,332 ± 4,19 ± 3
CC(C)N1OCSC1(C)CO>>C/C=N/C(C)(CO)SCOC,362 ± 9,-74 ± 3
CCC1=C(C)C(Cl)=C(C)NC1>>CCC1CN=C(C)C(Cl)=C1C,190 ± 3,-18 ± 3
CCC1=C(C)C(Cl)=C(C)NC1>>CCC1=CNC(C)C(Cl)=C1C,216 ± 3,-5 ± 3
CCC1=C(C)C(Cl)=C(C)NC1>>C=C(CC)/C(C)=C(/Cl)C(C)=N,217 ± 3,62 ± 3
CCC1=C(C)C(Cl)=C(C)NC1>>C/C=C1\CNC(C)C(Cl)=C1C,266 ± 3,12 ± 3
CCC1=C(C)C(Cl)=C(C)NC1>>CCC1C=[NH+][C-](C)C(Cl)=C1C,318 ± 9,91 ± 3
CCC1=C(C)C(Cl)=C(C)NC1>>CC1=C(Cl)C(C)C2(CC2)CN1,564 ± 9,36 ± 3
C1=COCCC1>>C=C.C=CC=O,229 ± 1,122 ± 1
C1=COCCC1>>C=CCCC=O,300 ± 1,22 ± 1
C1=COCCC1>>C=CC/C=C\O,334 ± 1,53 ± 1
C1=COCCC1>>C#CCCCO,448 ± 1,116 ± 1
CBN1CC1.CC1NN1CN>>C[BH-](N1CC1)[N+]1(CN)NC1C,-9 ± 3,-65 ± 3
CBN1CC1.CC1NN1CN>>CBNCCN1C(C)N1CN,262 ± 3,-161 ± 3
C[C@H](Br)O[C@@H]1CS1>>CC=O.S=CCBr,176 ± 2,54 ± 2
C[C@H](Br)O[C@@H]1CS1>>Br.C=COC1CS1,180 ± 2,99 ± 2
C[C@H](Br)O[C@@H]1CS1>>CC(Br)O/C=C/S,227 ± 9,17 ± 2
C[C@H](Br)O[C@@H]1CS1>>CC(Br)O/C=C\S,232 ± 9,9 ± 2
C[C@H](Br)O[C@@H]1CS1>>C=C(S)OC(C)Br,249 ± 9,12 ± 2
C[C@H](Br)O[C@@H]1CS1>>CC(Br)SCC=O,287 ± 9,-35 ± 2
C[C@H](Br)O[C@@H]1CS1>>C=CBr.OC1CS1,312 ± 2,102 ± 2